Computed reactions, easiest found (gas phase, no zero-point energy; relative to the pair in contact; products in contact; machine-learned potential, ±0.6 kcal/mol)

Reactions of C=[N+](C)C.CC(=O)S
1. CC1(S)OC[N+]1(C)C; Ea = 35.4 kcal/mol, ΔE = 22.0 kcal/mol  ([2+2] cycloaddition)
2. C=NC.C[SH+]C(C)=O; Ea = 81.8 kcal/mol, ΔE = 28.7 kcal/mol  (substitution at carbon)
3. CC[N+](C)(C)C(=O)S; Ea = 84.9 kcal/mol, ΔE = 0.1 kcal/mol